Easiest reactions found, calculated (electronic energies, gas phase; relative to separate molecules; ±0.8 kcal/mol)

Start: C=[O+][O-].CC(=C=O)c1ccc(C#N)cc1

| product | barrier (kcal/mol) | reaction energy (kcal/mol) | kind |
|---|---|---|---|
| CC1(c2ccc(C#N)cc2)COOC1=O | 2.4 | -79.3 | [3+2] cycloaddition |
| CC(=C=O)C1=CC=C(C#N)[C@H]2COO[C@@H]12 | 4.5 | -36.0 | [3+2] cycloaddition |
| CC(=C=O)[C@]12C=CC(C#N)=C[C@H]1COO2 | 5.9 | -28.6 | [3+2] cycloaddition |
| CC(=C=O)C1=C[C@H]2OOC[C@@]2(C#N)C=C1 | 8.3 | -29.6 | [3+2] cycloaddition |

---

Start: CC1=C(Cl)OC(Br)=CCN1C

| product | barrier (kcal/mol) | reaction energy (kcal/mol) | kind |
|---|---|---|---|
| C=C[C@]1(Br)O[C@]1(Cl)/C(C)=N/C | 38.2 | 7.2 | [3,3] sigmatropic shift |
| C/C(=C\Cl)N(C)/C=C\C(=O)Br | 44.0 | -21.6 |  |
| C=C1N(C)CC[C@]2(Br)O[C@]12Cl | 57.8 | -7.5 |  |
| C=C1[C-](Cl)OC(Br)=CC[NH+]1C | 71.9 | 51.4 | [1,3] hydrogen shift |
| [CH2-][N+]1=C(C)C(Cl)OC(Br)=CC1 | 76.3 | 19.7 | [1,4] hydrogen shift |
| CC1=C(Cl)OC(Br)C=CN1C | 79.8 | -9.1 |  |